Calculated reaction energies (gas phase, no zero-point energy; reactants and products apart; closed-shell steps only)

{
  "reactant": "CN(C(=N)S)C(=O)Cl",
  "reactions_kj_mol": [
    {
      "product": "CN(C(=O)Cl)C(N)=S",
      "reaction_energy": -63,
      "error": 2,
      "type": "[1,3] hydrogen shift"
    },
    {
      "product": "C/N=C(/O)Cl.N#CS",
      "reaction_energy": 100,
      "error": 2
    },
    {
      "product": "CN1C(=N)SC1=O.Cl",
      "reaction_energy": 18,
      "error": 2,
      "type": "loss of hydrogen chloride"
    },
    {
      "product": "CNC(=O)Cl.N=C=S",
      "reaction_energy": -10,
      "error": 2
    },
    {
      "product": "C/N=C(\\O)Cl.N#CS",
      "reaction_energy": 114,
      "error": 2
    },
    {
      "product": "CN=C=O.N=C(S)Cl",
      "reaction_energy": 59,
      "error": 2
    }
  ]
}

{
  "reactant": "CCC1OP1N.[O-]C1=C[NH2+]S1",
  "reactions_kj_mol": [
    {
      "product": "CCCOP(N)C1NSC1=O",
      "reaction_energy": -236,
      "error": 3
    }
  ]
}

{
  "reactant": "CSCC1(F)OC(C)(C)O1",
  "reactions_kj_mol": [
    {
      "product": "CC(C)=O.CSCC(=O)F",
      "reaction_energy": -14,
      "error": 3,
      "type": "retro-[2+2] cycloaddition"
    },
    {
      "product": "CSC=C1OC(C)(C)O1.F",
      "reaction_energy": 115,
      "error": 3,
      "type": "loss of hydrogen fluoride"
    }
  ]
}

{
  "reactant": "CC#CC1=CSN1",
  "reactions_kj_mol": [
    {
      "product": "CC#CC(=N)C=S",
      "reaction_energy": -61,
      "error": 2,
      "type": "ring opening"
    },
    {
      "product": "C=C=C=C1CSN1",
      "reaction_energy": 61,
      "error": 2,
      "type": "[1,5] hydrogen shift"
    },
    {
      "product": "CC1=C=C(C=S)N1",
      "reaction_energy": 205,
      "error": 9,
      "type": "[1,5] shift of a group"
    }
  ]
}

{
  "reactant": "C=N[C@]1(S)N[C@@H]2C(=C)O[C@@]21N",
  "reactions_kj_mol": [
    {
      "product": "C=N[C@]1([S-])[NH2+][C@@H]2C(=C)O[C@@]21N",
      "reaction_energy": 35,
      "error": 3,
      "type": "[1,3] hydrogen shift"
    },
    {
      "product": "C=N[C@]1(S)N[C@H](C(=C)O)C1=N",
      "reaction_energy": -52,
      "error": 3
    },
    {
      "product": "C=N[C@]1(S)N[C@H](C(=C)[O-])C1=[NH2+]",
      "reaction_energy": 106,
      "error": 3,
      "type": "ring opening"
    }
  ]
}

{
  "reactant": "C=C=C(S)C(N)C=C",
  "reactions_kj_mol": [
    {
      "product": "N/C=C/CCC#CS",
      "reaction_energy": -11,
      "error": 2,
      "type": "[3,3] sigmatropic shift"
    },
    {
      "product": "C/C=C\\N.C=C=C=S",
      "reaction_energy": 81,
      "error": 2
    },
    {
      "product": "C=C1CCC(N)C1=S",
      "reaction_energy": -160,
      "error": 2
    },
    {
      "product": "C=CC(=S)C(N)C=C",
      "reaction_energy": -66,
      "error": 2,
      "type": "[1,3] hydrogen shift"
    }
  ]
}

{
  "reactant": "CC[C@](N)(C(C)=O)[C@@H](C)F",
  "reactions_kj_mol": [
    {
      "product": "C/C(O)=C(/N)C(C)F.C=C",
      "reaction_energy": 136,
      "error": 3,
      "type": "loss of ethylene"
    },
    {
      "product": "C=CC(N)(CC)C(C)=O.F",
      "reaction_energy": 70,
      "error": 3,
      "type": "loss of hydrogen fluoride"
    },
    {
      "product": "C=C(O)[C@@](N)(CC)[C@@H](C)F",
      "reaction_energy": 42,
      "error": 3,
      "type": "[1,3] hydrogen shift"
    },
    {
      "product": "C/C=C(/C(C)=O)C(C)F.N",
      "reaction_energy": 59,
      "error": 3,
      "type": "loss of ammonia"
    },
    {
      "product": "CCC(=N)C(C)=O.CCF",
      "reaction_energy": 80,
      "error": 3
    }
  ]
}

{
  "reactant": "C[C@H](Cl)[C@H](NCF)OC#N",
  "reactions_kj_mol": [
    {
      "product": "C[C@H](Cl)[C@@H](N=C=O)NCF",
      "reaction_energy": -106,
      "error": 3,
      "type": "[1,3] shift of a group"
    },
    {
      "product": "C/C(Cl)=C\\NCF.N=C=O",
      "reaction_energy": -28,
      "error": 3,
      "type": "loss of isocyanic acid"
    },
    {
      "product": "C=N[C@H](OC#N)[C@H](C)Cl.F",
      "reaction_energy": 65,
      "error": 3,
      "type": "loss of hydrogen fluoride"
    }
  ]
}

{
  "reactant": "Cc1ncn(C)c1P.FC1=CCBC1",
  "reactions_kj_mol": [
    {
      "product": "CN1C=N[C@](C)([C@H]2CBC[C@@H]2F)C1=P",
      "reaction_energy": -62,
      "error": 4,
      "type": "addition"
    }
  ]
}

{
  "reactant": "CC(=N)/C(F)=C1/CN1",
  "reactions_kj_mol": [
    {
      "product": "C/C(N)=C(\\F)C1=NC1",
      "reaction_energy": -27,
      "error": 2,
      "type": "[1,5] hydrogen shift"
    },
    {
      "product": "Cc1n[nH]c(C)c1F",
      "reaction_energy": -183,
      "error": 2
    },
    {
      "product": "CC(=N)[C@]1(F)[C@H]2CN21",
      "reaction_energy": 11,
      "error": 2
    },
    {
      "product": "C.N=C=C(F)C1=NC1",
      "reaction_energy": 145,
      "error": 2,
      "type": "loss of methane"
    }
  ]
}

{
  "reactant": "C[C@]1(Cl)OC[C@H]1C#CS",
  "reactions_kj_mol": [
    {
      "product": "C=C1OCC1C#CS.Cl",
      "reaction_energy": 91,
      "error": 3,
      "type": "loss of hydrogen chloride"
    },
    {
      "product": "C[C@]1(Cl)OC[C@H]1C=C=S",
      "reaction_energy": -58,
      "error": 3
    },
    {
      "product": "C=CC#CS.CC(=O)Cl",
      "reaction_energy": -12,
      "error": 3,
      "type": "retro-[2+2] cycloaddition"
    },
    {
      "product": "C/C(Cl)=C/C#CS.C=O",
      "reaction_energy": 51,
      "error": 3,
      "type": "retro-[2+2] cycloaddition"
    }
  ]
}

{
  "reactant": "C1=CC=C(N2NO2)CC=1",
  "reactions_kj_mol": [
    {
      "product": "[O-]/[NH+]=N\\C1=CC=C=CC1",
      "reaction_energy": -198,
      "error": 3,
      "type": "ring opening"
    },
    {
      "product": "[O-]/[NH+]=N/C1=CC=C=CC1",
      "reaction_energy": -180,
      "error": 3,
      "type": "ring opening"
    }
  ]
}